Calculated reaction path (gas phase, no zero-point energy; from a machine-learned potential, ±0.03 eV)

C=CC1CNCC=C1NN → CCC1CNC=C/C1=N\N

Reactant (Å):
C -1.89 -1.53 0.15
C -0.67 -1.80 -0.31
C 0.58 -0.99 -0.06
C 1.30 -0.62 -1.37
N 0.57 0.39 -2.15
C -0.39 1.21 -1.40
C -0.09 1.36 0.07
C 0.35 0.27 0.72
N 0.69 0.20 2.07
N 0.23 1.21 2.94
H -2.08 -0.64 0.74
H -2.72 -2.18 -0.07
H -0.51 -2.69 -0.92
H 1.27 -1.62 0.50
H 1.41 -1.52 -1.97
H 2.30 -0.27 -1.09
H 1.25 1.01 -2.57
H -0.43 2.19 -1.88
H -1.38 0.77 -1.52
H -0.26 2.30 0.56
H 0.51 -0.70 2.48
H -0.68 1.55 2.62
H 0.87 1.99 2.86

Transition state (Å), 2.27 eV above it:
C -1.82 -1.56 0.41
C -0.88 -1.28 -0.61
C 0.53 -0.92 -0.10
C 1.46 -0.62 -1.28
N 0.75 0.31 -2.15
C -0.19 1.13 -1.46
C -0.06 1.40 -0.06
C 0.36 0.34 0.69
N 0.65 0.33 2.04
N 0.14 1.35 2.86
H -1.67 -1.18 1.42
H -2.78 -1.99 0.19
H -0.89 -1.97 -1.46
H 0.94 -1.72 0.51
H 1.69 -1.53 -1.83
H 2.40 -0.21 -0.89
H 1.36 0.84 -2.75
H -0.70 1.83 -2.10
H -1.14 -0.22 -1.16
H -0.39 2.34 0.36
H 0.53 -0.58 2.47
H -0.78 1.62 2.53
H 0.75 2.15 2.77

Product (Å), at -1.22 eV:
C -1.57 -1.93 0.84
C -0.89 -1.38 -0.41
C 0.49 -0.76 -0.10
C 1.25 -0.46 -1.39
N 0.56 0.58 -2.14
C 0.14 1.68 -1.44
C 0.04 1.71 -0.09
C 0.35 0.52 0.69
N 0.49 0.45 1.96
N 0.31 1.65 2.66
H -2.56 -2.31 0.60
H -0.99 -2.75 1.26
H -0.75 -2.18 -1.14
H 1.07 -1.47 0.49
H 1.32 -1.36 -2.01
H 2.27 -0.14 -1.14
H 0.90 0.75 -3.07
H -0.15 2.52 -2.04
H -1.52 -0.62 -0.88
H -0.35 2.59 0.38
H -1.67 -1.16 1.60
H 0.75 2.44 2.20
H 0.74 1.52 3.57

Changing bonds at start, saddle and product (Å; atoms numbered as listed): C6–H19 1.09, 1.67, 2.89; N9–H21 1.01, 1.01, 2.73; C1–H21 3.44, 3.28, 1.09; C2–H19 2.92, 1.21, 1.09